Computed reactant, transition state and product (gas phase, no zero-point energy; ±2 kJ/mol)

CC[C@H]1CC[Si@H](O)C1=O → CCC(C=O)CC[Si-]=[OH+]

Start (Å)
C -0.5 -2.1 -2.0
C -0.3 -1.8 -0.5
C 0.2 -0.5 -0.2
C -0.7 0.7 -0.6
C -0.1 2.0 0.0
Si 0.3 1.5 1.8
O 1.7 2.2 2.3
C 0.5 -0.3 1.3
O 0.8 -1.3 2.1
H -1.2 -1.4 -2.5
H -0.8 -3.1 -2.3
H 0.5 -1.9 -2.5
H -1.3 -2.0 -0.1
H 0.3 -2.6 -0.1
H 1.2 -0.3 -0.6
H -0.7 0.8 -1.6
H -1.7 0.6 -0.2
H 0.9 2.3 -0.5
H -0.8 2.9 -0.1
H -0.8 1.7 2.8
H 2.0 2.0 3.2

Saddle point (Å), 213 kJ/mol above the start
C -0.8 -2.0 -1.9
C -0.5 -1.7 -0.4
C 0.3 -0.5 -0.2
C -0.5 0.8 -0.6
C 0.2 2.1 -0.0
Si 1.1 1.5 1.5
O 1.1 2.5 2.8
C 0.7 -0.4 1.3
O 1.0 -1.4 2.0
H -1.4 -1.2 -2.4
H -1.3 -2.9 -2.0
H 0.2 -2.1 -2.5
H -1.4 -1.7 0.1
H 0.0 -2.6 0.0
H 1.3 -0.5 -0.7
H -0.5 0.8 -1.7
H -1.5 0.7 -0.2
H 0.9 2.5 -0.7
H -0.6 2.9 0.2
H -0.2 0.4 1.8
H 1.6 2.3 3.5

Product (Å), 126 kJ/mol from the start
C -1.7 -1.3 -1.7
C -1.1 -1.5 -0.4
C 0.2 -0.7 -0.1
C 0.1 0.8 -0.4
C 1.4 1.6 -0.2
Si 1.9 2.1 1.6
O 0.5 2.0 2.3
C 0.7 -0.9 1.3
O 1.9 -1.0 1.6
H -2.1 -0.3 -1.9
H -2.5 -2.1 -1.9
H -0.9 -1.5 -2.5
H -1.8 -1.2 0.4
H -0.8 -2.6 -0.2
H 1.0 -1.1 -0.8
H -0.3 0.9 -1.4
H -0.7 1.2 0.3
H 2.2 1.1 -0.7
H 1.3 2.5 -0.7
H -0.1 -0.9 2.0
H 0.5 2.3 3.2

Changing bonds at start, saddle and product (Å; atoms numbered as listed): Si6-C8 1.92, 1.92, 3.25; Si6-H20 1.48, 1.74, 3.67; C8-H20 2.80, 1.31, 1.11


C1CC2CN(CO2)N1 → NCCC1CN=CO1

Start (Å)
C 1.4 0.6 0.5
C 1.3 -0.7 -0.3
C -0.1 -1.2 -0.3
C -0.9 -0.5 0.9
N -1.0 0.8 0.4
C -1.5 0.5 -0.9
O -0.9 -0.7 -1.4
N 0.2 1.5 0.3
H 2.3 1.2 0.1
H 1.6 0.4 1.5
H 1.5 -0.5 -1.4
H 2.0 -1.4 0.1
H -0.2 -2.3 -0.3
H -1.9 -1.0 1.0
H -0.3 -0.6 1.8
H -1.3 1.4 -1.6
H -2.6 0.4 -0.9
H 0.2 2.2 1.0

Saddle point (Å), 285 kJ/mol above the start
C 1.4 0.6 0.3
C 1.2 -0.7 -0.5
C -0.2 -1.3 -0.3
C -0.9 -0.6 0.9
N -1.2 0.7 0.4
C -1.6 0.5 -1.0
O -1.1 -0.9 -1.3
N 0.2 1.5 0.2
H 2.2 1.2 -0.1
H 1.6 0.4 1.4
H 1.3 -0.5 -1.5
H 1.9 -1.4 -0.2
H -0.2 -2.3 -0.2
H -1.8 -1.1 1.2
H -0.3 -0.5 1.9
H -0.1 1.8 -0.7
H -2.6 0.5 -1.1
H 0.2 2.2 0.9

Product (Å), -104 kJ/mol from the start
C 1.6 0.6 0.3
C 1.1 -0.7 -0.3
C -0.4 -1.0 -0.3
C -1.1 -0.7 1.0
N -2.3 0.0 0.6
C -2.2 0.3 -0.6
O -1.1 -0.2 -1.3
N 0.7 1.7 -0.0
H 2.6 0.7 0.1
H 1.5 0.4 1.4
H 1.4 -0.7 -1.4
H 1.6 -1.6 0.1
H -0.5 -2.1 -0.6
H -1.4 -1.6 1.6
H -0.6 -0.0 1.7
H 0.7 1.8 -1.0
H -2.9 0.8 -1.3
H 1.2 2.6 0.3

Bond lengths, start to saddle to product (Å; atoms in order): N5-N8 1.46, 1.58, 3.57; C6-H16 1.08, 1.98, 3.28; N8-H16 2.42, 1.05, 1.01